Easiest reactions found, calculated (electronic energies, gas phase; products apart; closed-shell steps only)

NS[C@@]12C[C@@H](O1)[Si@@H](F)N2

| product | reaction energy (kJ/mol) | barrier (kJ/mol) | kind |
|---|---|---|---|
| C=C[SiH](F)NC(=O)SN | -172 ± 3 | 186 ± 3 |  |

* * *

C=C(C)CC(N)S

| product | reaction energy (kJ/mol) | barrier (kJ/mol) | kind |
|---|---|---|---|
| C=C(C)CC([NH3+])[S-] | 87 ± 2 | 137 ± 2 | [1,3] hydrogen shift |
| C=C(C)C.NC=S | 24 ± 2 | 149 ± 2 |  |
| C=C(C)CC=N.S | 70 ± 2 | 180 ± 2 | loss of hydrogen sulfide |
| CC1(C)CC(N)S1 | -31 ± 2 | 211 ± 9 |  |
| C=C(C)C.N=CS | 71 ± 2 | 212 ± 2 |  |
| C[C@@H]1CS[C@@H](N)C1 | -76 ± 2 | 283 ± 2 |  |

* * *

C=C1C=NCN1N

| product | reaction energy (kJ/mol) | barrier (kJ/mol) | kind |
|---|---|---|---|
| Cc1cncn1N | -92 ± 2 | 267 ± 2 |  |
| C=NC1C/C1=N\N | 149 ± 2 | 274 ± 9 | [3,3] sigmatropic shift |

* * *

S=C1COC1C(Cl)Cl

| product | reaction energy (kJ/mol) | barrier (kJ/mol) | kind |
|---|---|---|---|
| ClC(Cl)[C@@]12OC[C@@H]1S2 | 18 ± 2 | 208 ± 2 |  |
| [S-][C@@H]1C=[O+][C@H]1C(Cl)Cl | 203 ± 9 | 209 ± 2 | [1,2] hydrogen shift |
| S=C(Cl)CO/C=C/Cl | -6 ± 2 | 216 ± 2 |  |
| ClC(Cl)[C@@H]1O[C@]12CS2 | 30 ± 2 | 232 ± 9 |  |
| ClC(Cl)[C@@H]1S[C@@]12CO2 | 31 ± 2 | 240 ± 9 |  |
| Cl.S=C1CO/C1=C/Cl | 51 ± 2 | 267 ± 2 | loss of hydrogen chloride |
| S=C1CO[C@@H](Cl)[C@@H]1Cl | -100 ± 2 | 269 ± 9 |  |

* * *

C/C=C/C(F)=C1/OCC1F

| product | reaction energy (kJ/mol) | barrier (kJ/mol) | kind |
|---|---|---|---|
| C[C@@H]1C=C(F)[C@@]12OC[C@H]2F | 35 ± 3 | 154 ± 3 | ring closure (ring of 4) |
| CC/C=C(/F)C1=C(F)CO1 | 48 ± 3 | 204 ± 3 | [1,5] hydrogen shift |
| C/C=C/C(F)(F)C1=CCO1 | 5 ± 3 | 281 ± 3 | [1,3] shift of a group |
| C=CC=C=C1OCC1F.F | 113 ± 3 | 381 ± 3 | loss of hydrogen fluoride |